Isomers by computed energy, kcal/mol (gas phase, electronic energies; best shapes found; ±0.6 kcal/mol)

CC(=N)CCC(C)(N)O < C[C@@H]1CC[C@](C)(N)ON1 < CC(=N)CCC(C)NO < CC1CCC(C)(N)[NH+]1[O-]
0.0, 27.8, 36.9, 40.9

N#CCOC(=N)CC#N < N#CC1OC(=N)CC1=N < C=C=NNC(=O)CC#N < N=C1CC(=N)OC=C=N1
0.0, 2.5, 27.1, 44.4